Computed reactions and their energies (gas phase, electronic energies; reactants and products apart; closed-shell steps only; machine-learned potential, ±3 kJ/mol)

**N=N[C@@]1(N)[C@@H](N)[C@H]1O**
  N/N=C(/N)C(N)C=O   ΔE -133 kJ/mol
  N=CC(O)/C(N)=N\N   ΔE -119 kJ/mol
  N#N.N[C@@H]1[C-]([NH3+])[C@@H]1O   ΔE 42 kJ/mol  (loss of nitrogen)
  N/N=C(\N)C(N)C=O   ΔE -156 kJ/mol


**C=COC.CC(C)(C)CC#N**
  COCCN=C=CC(C)(C)C   ΔE 51 kJ/mol  (addition)
  C=CCC(C)(C)CC#N.CO   ΔE -11 kJ/mol
  COCCCC(C)(C)CC#N   ΔE -74 kJ/mol  (addition)


**CC(O)C(C)(C)N(N)S**
  CC(O)C(C)(C)N([NH3+])[S-]   ΔE 79 kJ/mol  ([1,3] hydrogen shift)
  CC(C)=C(C)O.NNS   ΔE 69 kJ/mol
  C=CC(C)(C)N(N)S.O   ΔE 63 kJ/mol  (loss of water)
  CC(C)N(N)S.CC=O   ΔE 57 kJ/mol  (loss of acetaldehyde)


**CS.N#CCC1CCC1**
  CSC(=N)CC1CCC1   ΔE -38 kJ/mol  (addition)
  CSN[C]CC1CCC1   ΔE 189 kJ/mol  (addition)
  CS/N=C/CC1CCC1   ΔE 19 kJ/mol  (addition)